Addition: 22 computed examples (gas phase, electronic energies; relative to separate molecules; closed-shell steps only; ±3 kJ/mol)

barrier, reaction energy in kJ/mol
C=C(N)OCO.C=NCCCCl | CC(N)(C/N=C\CCCl)OCO | 195 | -99
FC1N=CCO1.O=C1NCOS1 | O[C@@]1(N2C=CO[C@H]2F)NCOS1 | 215 | +29
C=CCSCBr.NSC=S | S=CSNCCCSCBr | 252 | -66
C=C=C1SC1=S.CC1CCSC1 | C=C(C1=C(S)S1)[C@@H]1SCC[C@H]1C | 259 | -97
C=C(N)NO.C[SiH2]C#CO | C[SiH]=C=C(O)CC(N)NO | 148 | -52
[C-]#[N+][SiH]1CS1.[C-]#[O+] | [C-]#[N+][Si]1(O[CH])CS1 | 254 | +178
CP(Cl)NS.ONC#CCl | CP(Cl)N(S)C(Cl)[C]NO | 125 | -84
CC(=O)/C=C/S.CC(O)CCBr | CC(=O)C[C@@H](S)C[C@H](O)CCBr | 319 | -89
CC(C)C(=N)Cl.S=C=NC1CC1 | CC(C)C(Cl)NC(=S)N=C1CC1 | 200 | -3
CC(C)=CF.Oc1cnsc1 | CC(C)C(F)Oc1cnsc1 | 211 | -97
O=C1N=CCO1.OCC1(Cl)CO1 | O[C@@H]([C@]1(Cl)CO1)[C@]1(O)N=CCO1 | 353 | -8
FC1N=CCO1.O=C1NCOS1 | FC1=N[C@@H](O[C@H]2NCOS2)CO1 | 256 | +12
C=CCC#CO.O=C=S | C=CCC#COC(=O)S | 184 | +33
C#CC(C)(O)Br.C/C(Cl)=C/NO | C=C(Cl)[C@@H](NO)C(=C)[C@@](C)(O)Br | 125 | -163
C=COC(C)Br.ONCCCCl | C[C@@H](Br)O[C@H](C)N(O)CCCCl | 190 | -105
C=C=C1SC1=S.CC1CCSC1 | C=C(C1=C(S)S1)[C@@H]1C[C@H](C)CS1 | 263 | -94
CC1C=C1CN.NC1=NS1 | C[C@@H]1C[C@@]1(CN)N1SC1=N | 73 | -186
C#CC1NN1.CCC=C=N | CCC(C#N)/C=C/C1NN1 | 100 | -279
C/C=C(\C)NN.C=C1C2NN12 | C=C[C@@](C)(C[C@@H]1[C@H]2NN12)NN | 163 | -120
C#CC(C)CC.CO[SiH](C)S | C=C(S[Si@@H](C)OC)[C@@H](C)CC | 201 | -144
C/C=C\CCCl.P/C=C(\Cl)CS | C[C@@H](CCCCl)[C@H](P)/C(Cl)=C/S | 155 | -99
CC(N)[SiH3].Cc1csc(=O)[nH]1 | CC1=CS[C@@](O)([SiH2][C@@H](C)N)N1 | 274 | +25